Computed reactions, easiest found (gas phase, electronic energies; reactants and products apart; closed-shell steps only)

CC(C)(O)C1CCCO1
1. C=C(C)C1CCCO1.O; ΔE 0.80 ± 0.02 eV   barrier 3.13 ± 0.02 eV  (loss of water)
2. CC(C)=C1CCCO1.O; ΔE 0.55 ± 0.02 eV   barrier 3.31 ± 0.02 eV  (loss of water)
3. CC(=O)C(C)CCCO; ΔE 0.06 ± 0.02 eV   barrier 3.33 ± 0.02 eV
4. CC(C)(O)/C=C/CCO; ΔE 0.59 ± 0.02 eV   barrier 3.80 ± 0.02 eV
5. CCCC(=O)C(C)(C)O; ΔE -0.26 ± 0.02 eV   barrier 3.81 ± 0.09 eV
6. C1CCOC1.CC(C)=O; ΔE 0.70 ± 0.02 eV   barrier 4.01 ± 0.02 eV  (loss of acetone)
7. C.CC(=O)C1CCCO1; ΔE 0.50 ± 0.02 eV   barrier 4.03 ± 0.02 eV  (loss of methane)

---

C=[N+](C[SiH3])[BH-](C)C
1. CB(C)N(C)C[SiH3]; ΔE -1.47 ± 0.02 eV   barrier 1.33 ± 0.02 eV  ([1,3] hydrogen shift)
2. C=[N+]([CH2-])B(C)C.[SiH4]; ΔE 1.63 ± 0.02 eV   barrier 1.71 ± 0.02 eV
3. CBN(CC)C[SiH3]; ΔE -1.16 ± 0.02 eV   barrier 1.90 ± 0.02 eV  ([1,3] shift of a group)
4. C[BH-](C)[N+]1(C)C[SiH2]1; ΔE 0.07 ± 0.02 eV   barrier 2.27 ± 0.02 eV
5. C=NB(C)C.C[SiH3]; ΔE -0.71 ± 0.02 eV   barrier 3.46 ± 0.02 eV

---

CC=C=CC(C)(C)CN
1. C#CCC.C=C(C)CN; ΔE 1.13 ± 0.03 eV   barrier 2.71 ± 0.03 eV
2. C=N.CC=C=CC(C)C; ΔE 1.02 ± 0.03 eV   barrier 4.60 ± 0.03 eV
3. CC1C=CC(C)(C)CN1; ΔE -1.17 ± 0.03 eV   barrier 4.70 ± 0.03 eV

---

CC(=O)N(N)P.S=C1CNC1=S
1. CC(O)(SC1=NCC1=S)N(N)P; ΔE 0.38 ± 0.04 eV   barrier 0.53 ± 0.04 eV  (addition)

---

COC[OH+]C(C)(C)C
1. COCC(C)(C)[OH+]C; ΔE -0.02 ± 0.01 eV   barrier 4.14 ± 0.02 eV

---

CB(O)C1=NCN1
1. C=NC(=N)B(C)O; ΔE -0.39 ± 0.02 eV   barrier 1.14 ± 0.02 eV  (ring opening)
2. [C-]#[N+]CNB(C)O; ΔE -1.22 ± 0.02 eV   barrier 1.64 ± 0.02 eV
3. C=N.CB(O)C#N; ΔE -0.28 ± 0.02 eV   barrier 2.05 ± 0.09 eV  (retro-[2+2] cycloaddition)
4. CB(O)N1C=NC1; ΔE -0.87 ± 0.02 eV   barrier 3.20 ± 0.02 eV

---

SNC1=CC2=NC=NN12
1. S/N=C1\C=C2N=CNN21; ΔE 0.16 ± 0.03 eV   barrier 1.86 ± 0.03 eV  ([1,7] hydrogen shift)
2. S/N=C1\C=C2[N-]C=N[NH+]21; ΔE 0.64 ± 0.03 eV   barrier 2.64 ± 0.03 eV  ([1,3] hydrogen shift)
3. [S-]NC1C=C2N=CN=[N+]21; ΔE 0.69 ± 0.09 eV   barrier 2.74 ± 0.09 eV  ([1,3] hydrogen shift)
4. S/N=C1/CC2=NC=NN21; ΔE -1.19 ± 0.03 eV   barrier 2.78 ± 0.03 eV  ([1,3] hydrogen shift)
5. S/N=C1\C=C2NC=NN21; ΔE 0.14 ± 0.03 eV   barrier 3.65 ± 0.03 eV  ([1,5] hydrogen shift)

---

C#CN=C.C=C1CC12CO2
1. C1=CC[C@]2(CN=1)C[C@]21CO1; ΔE -1.70 ± 0.03 eV   barrier 0.82 ± 0.03 eV  ([4+2] cycloaddition)
2. C1=C[C@]2(CCN=1)C[C@@]21CO1; ΔE -1.76 ± 0.03 eV   barrier 0.87 ± 0.03 eV  ([4+2] cycloaddition)
3. C1=C[C@]2(CCN=1)C[C@]21CO1; ΔE -1.76 ± 0.03 eV   barrier 0.89 ± 0.03 eV  ([4+2] cycloaddition)
4. C#CN(C)[C@H]1C(=C)[C@@]12CO2; ΔE -0.71 ± 0.03 eV   barrier 2.24 ± 0.09 eV  (addition)

---

C/N=N/C(C)(Br)C(O)=C1CC1
1. CN/N=C(/C)Br.O=C=C1CC1; ΔE 0.50 ± 0.03 eV   barrier 1.37 ± 0.03 eV
2. Br.C/N=N/C(C)=C(\O)C1=CC1; ΔE 1.05 ± 0.04 eV   barrier 1.97 ± 0.04 eV  (loss of hydrogen bromide)
3. CCC1=C([O-])C(C)(Br)/[N+]1=N/C; ΔE -0.82 ± 0.03 eV   barrier 2.29 ± 0.03 eV
4. C=NN1[C@](C)(Br)[C@@]1(O)C1CC1; ΔE 0.01 ± 0.03 eV   barrier 2.46 ± 0.04 eV

---

COCCC1=CC(CO)ON1
1. COCCC(/C=C\CO)=[NH+]/[O-]; ΔE 0.26 ± 0.03 eV   barrier 1.54 ± 0.03 eV  (ring opening)
2. COCCC(=N)CC(=O)CO; ΔE -1.81 ± 0.03 eV   barrier 1.97 ± 0.09 eV
3. COCC[C@]12C[C@H](CO1)ON2; ΔE -0.23 ± 0.03 eV   barrier 2.40 ± 0.03 eV
4. COCCc1cc(CO)on1.[H][H]; ΔE 0.12 ± 0.03 eV   barrier 2.51 ± 0.03 eV  (loss of hydrogen)
5. COCCC1=CC(CO)[OH+][N-]1; ΔE 1.94 ± 0.03 eV   barrier 2.52 ± 0.03 eV  ([1,2] hydrogen shift)
6. C=O.COCCC1C=CON1; ΔE 1.07 ± 0.03 eV   barrier 2.72 ± 0.03 eV  (loss of formaldehyde)
7. CO.COCCc1ccon1; ΔE -0.20 ± 0.03 eV   barrier 3.00 ± 0.04 eV  (loss of methanol)
8. COCC[C@H]1NO[C@@H]2CO[C@H]12; ΔE 0.48 ± 0.03 eV   barrier 3.70 ± 0.03 eV

---

OCCCO.SC1=NSS1
1. OCCCOSN=C(S)S; ΔE -0.22 ± 0.03 eV   barrier 1.29 ± 0.09 eV

---

COC(C)/N=C(/C)CCCCl
1. C/C=N/C(C)=C/CCCl.CO; ΔE 0.75 ± 0.03 eV   barrier 2.30 ± 0.03 eV  (loss of methanol)